Calculated reactions, lowest barriers found (electronic energies, gas phase; closed-shell steps only; from a machine-learned potential, ±0.04 eV)

O=C(CF)CC(=O)c1ccncc1
- O=C1C[C@]2(CF)O[C@@H]3C=C1[C@H]2C=N3: ΔE +1.86 eV, activation energy 2.47 eV
- O=C(/C=C(\O)CF)c1ccncc1: ΔE -0.19 eV, activation energy 2.67 eV  ([1,3] hydrogen shift)
- O=C1C/C(=C\F)OC12C=CN=CC2: ΔE +1.56 eV, activation energy 3.03 eV